Calculated reaction path (electronic energies, gas phase; from a machine-learned potential, ±1.4 kcal/mol)

OC1=CSCC2=C(C2)O1 → C=C1CC12OC(O)=CS2 ([1,3] shift of a group)

15
reactant, positions in Å
O -1.5 2.4 -1.1
C -0.7 1.5 -0.5
C 0.6 1.6 -0.8
S 2.0 0.8 0.0
C 1.6 -1.0 -0.2
C 0.2 -1.2 0.2
C -0.8 -0.5 0.5
C -0.7 -1.7 1.4
O -1.4 0.7 0.4
H -2.4 2.1 -1.0
H 0.9 2.3 -1.6
H 1.7 -1.2 -1.3
H 2.3 -1.6 0.4
H -0.4 -1.5 2.4
H -1.3 -2.5 1.3

15
transition state, 35 kcal/mol above the reactant
O -1.7 2.2 -1.2
C -0.7 1.6 -0.6
C 0.6 2.0 -0.7
S 1.9 1.5 0.3
C 1.5 -1.7 -0.4
C 0.4 -1.3 0.4
C -0.5 -0.3 0.7
C -0.6 -1.6 1.5
O -1.2 0.7 0.3
H -2.5 1.8 -1.1
H 0.8 2.8 -1.4
H 1.8 -1.1 -1.2
H 1.9 -2.6 -0.2
H -0.3 -1.5 2.5
H -1.4 -2.3 1.3

15
product, -14 kcal/mol relative to the reactant
O -1.8 2.0 -1.5
C -0.8 1.6 -0.6
C 0.3 2.2 -0.3
S 1.1 1.4 1.1
C 1.2 -2.0 -0.6
C 0.6 -1.3 0.3
C 0.0 0.0 0.7
C -0.1 -1.2 1.6
O -1.2 0.5 0.1
H -2.3 1.2 -1.7
H 0.6 3.1 -0.7
H 1.5 -1.6 -1.6
H 1.4 -3.1 -0.5
H 0.5 -1.2 2.5
H -1.1 -1.6 1.7

Changing bonds at start, saddle and product (Å; atoms numbered as listed): S4–C5 1.83, 3.25, 3.84; S4–C7 3.12, 3.02, 1.80